Calculated reaction path (gas phase, electronic energies; from a machine-learned potential, ±0.03 eV)

C=C(C)C(O)(O)SN(C)CO → C=C(C)C(=O)SN(C)CO.O (loss of water)

Start (Å)
C 1.659 -1.233 2.497
C 0.944 -0.191 2.071
C 1.000 1.166 2.709
C 0.005 -0.326 0.901
O -0.017 -1.616 0.414
O -1.307 0.087 1.244
S 0.560 0.829 -0.426
N -0.313 0.082 -1.691
C 0.529 -0.279 -2.835
C -1.501 0.843 -2.090
O -2.392 0.028 -2.804
H 2.320 -1.129 3.347
H 1.599 -2.191 2.007
H 0.017 1.466 3.067
H 1.699 1.164 3.541
H 1.323 1.924 1.993
H -0.375 -1.521 -0.487
H -1.659 -0.612 1.806
H 1.300 -0.971 -2.508
H -0.103 -0.759 -3.580
H 1.004 0.598 -3.286
H -1.236 1.656 -2.771
H -1.944 1.246 -1.183
H -2.756 -0.612 -2.187

Saddle point (Å), 1.88 eV above the start
C 1.735 -1.074 2.458
C 0.955 -0.052 2.109
C 0.919 1.266 2.822
C -0.002 -0.125 0.957
O -0.221 -1.623 0.495
O -1.278 0.116 1.197
S 0.765 0.706 -0.518
N -0.284 -0.033 -1.672
C 0.434 -0.392 -2.900
C -1.461 0.804 -1.956
O -2.445 0.054 -2.612
H 2.397 -0.987 3.308
H 1.719 -2.007 1.916
H -0.089 1.466 3.182
H 1.612 1.263 3.660
H 1.190 2.083 2.150
H -0.312 -1.466 -0.482
H -1.220 -1.201 0.862
H 1.233 -1.088 -2.663
H -0.277 -0.865 -3.574
H 0.861 0.486 -3.394
H -1.191 1.617 -2.635
H -1.806 1.201 -1.005
H -2.880 -0.497 -1.957

Product (Å), -0.48 eV from the start
C 2.483 0.848 2.107
C 1.154 0.724 2.172
C 0.337 1.058 3.382
C 0.391 0.167 1.022
O -2.633 -1.494 -0.579
O -0.617 -0.489 1.171
S 1.042 0.614 -0.570
N 0.057 -0.301 -1.580
C 0.793 -1.263 -2.401
C -0.895 0.512 -2.355
O -1.854 -0.299 -2.943
H 3.044 1.224 2.951
H 3.039 0.556 1.228
H -0.181 0.171 3.744
H 0.970 1.452 4.173
H -0.426 1.797 3.137
H -1.854 -1.208 -0.074
H -3.371 -1.406 0.024
H 1.374 -1.914 -1.753
H 0.067 -1.855 -2.949
H 1.465 -0.775 -3.115
H -0.393 1.046 -3.169
H -1.323 1.237 -1.658
H -2.321 -0.748 -2.217

Bond lengths, start to saddle to product (Å; atoms in order): C4–O5 1.38, 1.58, 3.80; O6–H18 0.96, 1.36, 3.12; O5–H18 2.37, 1.15, 0.96